Calculated reactions, lowest barriers found (electronic energies, gas phase; reactants and products apart; machine-learned potential)

reaction, barrier, reaction energy (kcal/mol)
NN.O=CF>>F.NNC=O  15.9 ± 0.3  -14.0 ± 0.3
NN.O=CF>>NNC(O)F  26.1 ± 0.4  -14.1 ± 0.3
C#Cc1ccco1.O=[N+]([O-])O>>ON1OC=C(c2ccco2)O1  32.5 ± 0.8  -20.8 ± 0.8
C#Cc1ccco1.O=[N+]([O-])O>>C#CC1=C[C@H]2ON(O)O[C@H]2O1  35.0 ± 0.8  +4.2 ± 0.8
C#Cc1ccco1.O=[N+]([O-])O>>C#C[C@]12OC=C[C@H]1ON(O)O2  38.8 ± 0.8  +9.9 ± 0.8